Computed reactions, easiest found (gas phase, electronic energies; closed-shell steps only; from a machine-learned potential)

C=CC1=C(C)N=C2CN21
→ C=CC1C(C)=NC2=CN21: barrier 65 ± 1 kcal/mol   ΔE = 43 ± 1 kcal/mol
→ C=C[C@]12C[C@H]1N=C1CN12: barrier 83 ± 2 kcal/mol   ΔE = 32 ± 1 kcal/mol


[CH2+]c1ccc(C(=O)OC)cc1
→ COC(=O)C12C=C[C+](C=C1)C2: barrier 79 ± 1 kcal/mol   ΔE = 69 ± 1 kcal/mol